Lowest calculated barriers found (gas phase, no zero-point energy; products apart; closed-shell steps only; machine-learned potential)

Reactions of C=C(NO)N(C)C(F)(F)CC

| product | barrier (kJ/mol) | reaction energy (kJ/mol) | kind |
|---|---|---|---|
| C=C([N-]O)[NH+](C)C(F)(F)CC | 203 ± 3 | 156 ± 3 | [1,3] hydrogen shift |
| CCC(F)(F)N(C)/C(C)=N\O | 217 ± 3 | -51 ± 3 | [1,3] hydrogen shift |
| C/N=C(/C)NO.CC=C(F)F | 265 ± 3 | 110 ± 3 |  |

* * *

Reactions of CCSCS(C)(=O)=O

| product | barrier (kJ/mol) | reaction energy (kJ/mol) | kind |
|---|---|---|---|
| CCSC=S(C)(=O)O | 253 ± 2 | 177 ± 2 | [1,3] hydrogen shift |
| C=S(=O)(O)CSCC | 266 ± 2 | 199 ± 2 | [1,3] hydrogen shift |
| C=S(C)(=O)O.CC=S | 317 ± 2 | 280 ± 2 |  |

* * *

Reactions of CP(C)C1=CC1

| product | barrier (kJ/mol) | reaction energy (kJ/mol) | kind |
|---|---|---|---|
| C=CC#P(C)C | 135 ± 2 | 80 ± 2 | ring opening |
| C.CP=C1C=C1 | 323 ± 9 | 109 ± 2 | loss of methane |

* * *

Reactions of C=C(C)C(=N)C(=C)CO

| product | barrier (kJ/mol) | reaction energy (kJ/mol) | kind |
|---|---|---|---|
| C=C1COCC(C)C1=N | 273 ± 3 | -31 ± 3 |  |
| CC1CC/C(=C/O)C1=N | 301 ± 9 | -120 ± 3 |  |
| C=C(C)C(=N)C(C)C=O | 312 ± 3 | -38 ± 3 |  |
| C=C=C.CC(=C=N)CO | 367 ± 3 | 206 ± 3 |  |
| C=C(C)C1=NC1(C)CO | 381 ± 9 | 73 ± 3 |  |
| C=CC(=N)C(=C)C.C=O | 391 ± 3 | 92 ± 3 | loss of formaldehyde |